Loss of hydrogen sulfide, calculated (gas phase, no zero-point energy; products apart; closed-shell steps only)

reaction energy, barrier in kcal/mol
CC(C)C(O)(S)CN>>CC(C)C(=O)CN.S  11 ± 1  50 ± 1
C[C@@]1(S)C[C@@H](Cl)O1>>C=C1CC(Cl)O1.S  22 ± 1  59 ± 1
C/N=C/CC(C)(S)S>>C=C(S)C/C=N/C.S  19 ± 1  61 ± 1
C/C=C(\SC)C(C)(S)CCCl>>C=C(CCCl)/C(=C/C)SC.S  18 ± 1  63 ± 2
CC(C)=C(C)C1=CCC(S)C1>>CC(C)=C(C)C1=CC=CC1.S  16 ± 1  65 ± 1
C=C(C)CSS>>C=C(C)C=S.S  20 ± 1  74 ± 1